Calculated reactions (gas phase, electronic energies; products apart; closed-shell steps only; from a machine-learned potential)

reactant: CC[C@H]1[C@H](C=O)[O:3][CH2:2][NH:1]1
product: CC[C@@H]([C@H](C=O)[OH:3])[N:1]=[CH2:2]
bonds: broken N1-H4, C2-O3; formed O3-H4
barrier: 2.28 ± 0.03 eV
reaction energy: 0.25 ± 0.03 eV

reactant: CC[C@@H]1N[CH2:1][O:2][C@H:3]1C=[O:4]
product: CCC(N[CH:1]=[O:2])/[CH:3]=C\[OH:4]
bonds: broken C1-H5, O2-C3; formed O4-H5
barrier: 2.77 ± 0.09 eV
reaction energy: -0.42 ± 0.03 eV

reactant: CC[C@@H:1]1NCO[C@H:2]1[CH:3]=O
product: CC[C:1]1=[CH:2]OCN1.O=[CH2:3]
bonds: broken C1-H4, C2-C3; formed C3-H4
barrier: 2.83 ± 0.03 eV
reaction energy: 1.29 ± 0.03 eV

reactant: CC1([C:2](C)([O:1]C)[CH3:3])CC1
product: CC1([C:2](C)=[CH2:3])CC1.C[OH:1]
bonds: broken O1-C2, C3-H4; formed O1-H4
barrier: 2.77 ± 0.02 eV
reaction energy: 0.73 ± 0.02 eV

reactant: COC(C)(C)[C:1]1(C)[CH2:2][CH2:3]1
product: COC(C)(C)[CH:1](C)[CH:2]=[CH2:3]
bonds: broken C1-C3, C2-H4; formed C1-H4
barrier: 3.14 ± 0.09 eV
reaction energy: -0.19 ± 0.02 eV

reactant: C[C:3](C)([O:2][CH3:1])[C:4]1(C)C[CH2:5]1
product: C[C:3](C)=[C:4](C)C[CH3:5].[CH2:1]=[O:2]
bonds: broken C1-H6, O2-C3, C4-C5; formed C5-H6
barrier: 3.23 ± 0.02 eV
reaction energy: 0.20 ± 0.02 eV

reactant: CC1([C:3](C)(C)[O:2][CH3:1])CC1
product: CC1([CH:3](C)C)CC1.[CH2:1]=[O:2]
bonds: broken C1-H4, O2-C3; formed C3-H4
barrier: 3.80 ± 0.09 eV
reaction energy: 0.47 ± 0.02 eV

reactant: COC(C)(C)[C:1]1(C)[CH2:2][CH2:3]1
product: COC(C)(C)/[C:1](C)=[CH:3]\[CH3:2]
bonds: broken C1-C2, C3-H4; formed C2-H4
barrier: 4.37 ± 0.02 eV
reaction energy: -0.23 ± 0.02 eV

reactant: CC(C)(C1([CH3:3])CC1)[O:2][CH3:1]
product: CC(C)(C1([CH2:3][CH3:1])CC1)[OH:2]
bonds: broken C1-O2, C3-H4; formed C1-C3, O2-H4
barrier: 4.64 ± 0.09 eV
reaction energy: -0.46 ± 0.02 eV

reactant: CC1NCC[SiH2]/C1=[C:2](\[CH3:1])[F:3]
product: CC1NCC[SiH2]C1=[C:2]=[CH2:1].[FH:3]
bonds: broken C1-H4, C2-F3; formed F3-H4
barrier: 3.02 ± 0.03 eV
reaction energy: 1.12 ± 0.03 eV

reactant: CC1/[C:2](=[C:1](/C)F)[SiH2]CC[NH:3]1
product: C[C@@H]1[C@@:2]2([C@H:1](C)F)[SiH2]CC[N:3]12
bonds: broken N3-H4; formed C1-H4, C2-N3
barrier: 3.90 ± 0.03 eV
reaction energy: 0.55 ± 0.03 eV